Isomers, calculated energies in kJ/mol (electronic energies, gas phase; best shapes found; machine-learned potential, ±2 kJ/mol)

isomer,energy
CC(=O)/C=C(\[SiH3])Cl,0
CC(C#CCl)O[SiH3],73
C[C@@H]1C(=O)[C@]1([SiH3])Cl,118
CC1OC([SiH3])=C1Cl,127
CC1O/C1=C(\[SiH3])Cl,141

isomer,energy
C/C=C/C(=S)OC,0
C/C=C\C(=S)OC,13
COC(=S)C1CC1,30
C=C/C=C(\S)OC,69
C/C=C\C1(S)CO1,101
COC1(S)C=CC1,122

isomer,energy
C=C1CNC(SC(=O)Br)N1,0
C=C(N)C/N=C/SC(=O)Br,36
C=C(N)C/N=C\SC(=O)Br,36

isomer,energy
C/N=N/C(C)=C(/C)[SiH2]O,0
C/N=N/C(C)=C(/C)O[SiH3],61
C=C(O[SiH3])/C(C)=N/NC,69
C=C(O)[C-](C)/[N+]([SiH3])=N/C,240